Calculated reactions, lowest barriers found (electronic energies, gas phase; reactants and products apart; closed-shell steps only; machine-learned potential)

Reactant: O=c1[nH]sc(=O)o1.OC(O)=C1CO1
Product: O=C1O[C@@](O)([C@@]2(C(=O)O)CO2)NS1
Reaction energy: -46 ± 1 kcal/mol
Barrier: 5 ± 1 kcal/mol

Reactant: O=c1[nH]sc(=O)o1.OC(O)=C1CO1
Product: O=C1OC(O)(O/C(O)=C2\CO2)NS1
Reaction energy: -2 ± 1 kcal/mol
Barrier: 33 ± 1 kcal/mol

Reactant: C[C@@]1([C@](N)(F)P)C=C1O
Product: CC1(C(=N)P)C=C1O.F
Reaction energy: 12 ± 1 kcal/mol
Barrier: 43 ± 1 kcal/mol

Reactant: C[C@@]1([C@](N)(F)P)C=C1O
Product: CC1=C(O)C1.N=C(F)P
Reaction energy: 17 ± 1 kcal/mol
Barrier: 48 ± 1 kcal/mol

Reactant: C[C@@]1([C@](N)(F)P)C=C1O
Product: C[C@H](C=C=O)[C@](N)(F)P
Reaction energy: -39 ± 1 kcal/mol
Barrier: 63 ± 1 kcal/mol

Reactant: C=C(N)N(N)SCO
Product: C/C(N)=[N+](\N)[S-].C=O
Reaction energy: 3 ± 1 kcal/mol
Barrier: 29 ± 1 kcal/mol

Reactant: C=C(N)N(N)SCO
Product: C/C(N)=N\N.OC=S
Reaction energy: -13 ± 1 kcal/mol
Barrier: 35 ± 1 kcal/mol

Reactant: C=C(N)N(N)SCO
Product: CC(=N)N(N)SCO
Reaction energy: -12 ± 1 kcal/mol
Barrier: 59 ± 1 kcal/mol

Reactant: CCC(C=N)C=S
Product: C=C.N=C/C=C\S
Reaction energy: 24 ± 1 kcal/mol
Barrier: 46 ± 1 kcal/mol

Reactant: CCC(C=N)C=S
Product: CCC1=CSC1N
Reaction energy: -1 ± 1 kcal/mol
Barrier: 52 ± 1 kcal/mol

Reactant: CCC(C=N)C=S
Product: CCC1=CNC1S
Reaction energy: 15 ± 1 kcal/mol
Barrier: 53 ± 1 kcal/mol

Reactant: CCC(C=N)C=S
Product: CCC1(C=N)CS1
Reaction energy: -5 ± 1 kcal/mol
Barrier: 54 ± 1 kcal/mol

Reactant: CCC(C=N)C=S
Product: CC[C@@H]1S[C@@H]1C=N
Reaction energy: -5 ± 1 kcal/mol
Barrier: 64 ± 2 kcal/mol

Reactant: CCC(C=N)C=S
Product: CCC1=CSNC1
Reaction energy: -4 ± 1 kcal/mol
Barrier: 65 ± 1 kcal/mol

Reactant: CCC(C=N)C=S
Product: C=NS/C=C/CC
Reaction energy: 11 ± 1 kcal/mol
Barrier: 99 ± 2 kcal/mol

Reactant: C[C@@H](F)O/C(=C(\O)F)[C@@H](C)[SiH3]
Product: C=CF.C[C@@H]([SiH3])C(=O)[C@H](O)F
Reaction energy: 9 ± 1 kcal/mol
Barrier: 53 ± 1 kcal/mol

Reactant: C[C@@H](F)O/C(=C(\O)F)[C@@H](C)[SiH3]
Product: C[C@@H](F)OC(=C=O)[C@@H](C)[SiH3].F
Reaction energy: 16 ± 1 kcal/mol
Barrier: 55 ± 1 kcal/mol

Reactant: C=CC(C#N)(CC)CCF
Product: C=CC(C#N)(C=C)CC.F
Reaction energy: 12 ± 1 kcal/mol
Barrier: 64 ± 1 kcal/mol

Reactant: C=CC(C#N)(CC)CCF
Product: C=C.C=CC(=C=N)CCF
Reaction energy: 48 ± 1 kcal/mol
Barrier: 67 ± 1 kcal/mol

Reactant: C=CC(C#N)(CC)CCF
Product: C#C.CCC(=C=N)CCF
Reaction energy: 64 ± 1 kcal/mol
Barrier: 83 ± 1 kcal/mol

Reactant: C=CC(C#N)(CC)CCF
Product: C=CC1(CCF)[C]NCC1
Reaction energy: 38 ± 1 kcal/mol
Barrier: 92 ± 1 kcal/mol

Reactant: C=CC(C#N)(CC)CCF
Product: N#CC1(CCF)CCCC1
Reaction energy: -17 ± 1 kcal/mol
Barrier: 103 ± 1 kcal/mol